Partners for CN(C)C1CN1: lowest computed barriers found (gas phase, electronic energies; relative to separate molecules; products apart, ions in contact; closed-shell steps only; from a machine-learned potential)

| partner | products | barrier (eV) | reaction energy (eV) |
|---|---|---|---|
| nitric acid | C[N+](C)=CCN.O=[N+]([O-])[O-] | -0.22 ± 0.03 | -0.60 ± 0.03 |
| formonitrile oxide | CN(C)C1(/C=N\O)CN1 | 1.87 ± 0.03 | -1.47 ± 0.03 |
| hydrogen fluoride | CN(C)C(N)CF | 1.95 ± 0.02 | -0.98 ± 0.02 |
| nitrone | C=NO.CN(C)C1CN1C | 2.34 ± 0.03 | -0.25 ± 0.03 |
| cyclopentadiene | CN(C)[C@@]1([C@@H]2C=CCC2)CN1 | 2.35 ± 0.03 | -0.87 ± 0.03 |
| hydrogen cyanide | CN(C)C1CN1C=N | 2.44 ± 0.02 | -0.46 ± 0.02 |
| phosphaethene | CCPN(C)C1CN1 | 2.63 ± 0.02 | -1.52 ± 0.02 |
| phosphine | CN(C)C1CN1P.[H][H] | 2.66 ± 0.02 | +0.48 ± 0.02 |
| trimethylphosphine | CN(C)C(N)CCP(C)C | 3.63 ± 0.09 | -1.41 ± 0.03 |